Loss of ketene: 6 computed examples (gas phase, electronic energies; products apart; closed-shell steps only; machine-learned potential)

reaction energy, barrier in kcal/mol
C=C(O)C(C)(C)CP>>C=C=O.CC(C)CP  17.0 ± 0.6  92.1 ± 0.6
O=CCC(O)C=O>>C=C=O.O/C=C\O  30.8 ± 0.3  78.6 ± 0.3
C#CC(O)CC=O>>C=C=CO.C=C=O  21.6 ± 0.3  64.5 ± 0.3
CC(=O)C1(OCCl)CCC1>>C=C=O.ClCOC1CCC1  28.4 ± 0.7  92.3 ± 0.7
C=C(O)C(C)NS>>C=C=O.CCNS  17.7 ± 0.5  90.8 ± 0.5
C=C(O)OC(C)C(=N)C=O>>C=C=O.CC(O)C(=N)C=O  13.0 ± 0.7  49.9 ± 0.7